Isomers by computed energy, eV (gas phase, electronic energies; best shapes found; from a machine-learned potential)

NC1CCSC1  0.00
CSCCC=N  0.65 ± 0.02
CSC/C=C/N  0.72 ± 0.02

---

CC(=O)NCC(=O)N(C)CC#N  0.00
C/C(O)=N\CC(=O)N(C)CC#N  0.67 ± 0.04
CC(=O)N/C=C1\OC(=N)CN1C  0.81 ± 0.04
CC(=O)N/C=C(/O)N(C)CC#N  1.10 ± 0.04
CC(=O)NC1N[C]CN(C)C1=O  1.34 ± 0.04
CC(=O)N/C=C(\[O-])[NH+](C)CC#N  1.95 ± 0.04

---

CC(=O)CC(=O)N(C)Cc1ccncc1  0.00
CN(Cc1ccncc1)C(=O)CCC=O  0.18 ± 0.05
CN(Cc1ccncc1)C(=O)CC1CO1  1.28 ± 0.05

---

CCN1COC(C)=C(S)C1=N  0.00
CCN1CO[C@]2(C)S[C@@H]2C1=N  0.14 ± 0.03
CCN(C#N)CO/C(C)=C/S  0.97 ± 0.03

---

CN(CC(=O)O)C(=O)CCN  0.00
CN(CC(=O)O)/C(O)=C/CN  1.20 ± 0.03
CN1CC(O)(O)O/C1=C\CN  1.31 ± 0.03
C[NH+](CC(=O)O)/C([O-])=C/CN  1.77 ± 0.03

---

C=C1N[C@H](C)C(=O)[C@H]1Cl  0.00
C=CC(=O)C(Cl)C(C)=N  0.44 ± 0.03
C=CC(=O)C(Cl)C(=C)N  0.50 ± 0.03
C=C1[NH2+]C(C)C([O-])=C1Cl  1.13 ± 0.03
C=C1[C@H](Cl)[C@]2(O)[C@@H](C)N12  1.72 ± 0.03

---

CC(C)C1=CC(C)(F)CO1  0.00
CC(C)/C=C1/OCC1(C)F  1.04 ± 0.03
CC(C)C#CC(C)(F)CO  1.24 ± 0.03
CC(C)/C=C1/[C@H](O)[C@@]1(C)F  1.70 ± 0.03

---

CC(C=O)C(N)=O  0.00
C/C=C/OC(N)=O  0.17 ± 0.02
C/C=C/OC(=N)O  1.05 ± 0.02
C[C@H]1O[C@]2(N)O[C@H]12  2.45 ± 0.02

---

C[SiH2]O[C@H]1CCO[C@@H]1C  0.00
CCC(OC[SiH3])C(C)=O  1.76 ± 0.03
C[C@H]1OCC[C@@H]1OC[SiH3]  2.03 ± 0.03

---

C[Si](C)(C)C1=CCCS1(=O)=O  0.00
C[Si]1(C)CC12CCCS2(=O)=O  0.87 ± 0.03
C[Si](C)(C)C1=CCC=S1(=O)O  1.95 ± 0.03
C[Si]1(C)CC2CCS(=O)(O)=C21  2.17 ± 0.03